[R]C1=CC(=O)NC1=O with isoprene ([4+2] cycloaddition): calculated barriers against R (gas phase, no zero-point energy; relative to separate molecules; lowest routes found; ±1 kcal/mol)

R = trifluoromethoxy: C=CC(=C)C.O=C1C=C(OC(F)(F)F)C(=O)N1 → CC1=CC[C@H]2C(=O)NC(=O)[C@@]2(OC(F)(F)F)C1

| R | barrier (kcal/mol) | reaction energy (kcal/mol) |
|---|---|---|
| carbamoyl | 8.3 | -46.4 |
| formyl | 8.4 | -47.7 |
| cyano | 9.5 | -47.0 |
| carboxy | 10.6 | -46.5 |
| chloromethyl | 14.1 | -46.8 |
| bromo | 16.7 | -46.4 |
| chloro | 17.2 | -47.9 |
| trifluoromethoxy | 18.4 | -46.0 |
| mercapto | 19.3 | -40.4 |